Calculated reaction path (electronic energies, gas phase; from a machine-learned potential, ±0.7 kcal/mol)

BC1CCC(=C=C)C=C1O → C=C=C1C=C(O)CBCC1

21
reactant, positions in Å
B 1.494 -2.417 0.320
C 0.233 -1.572 0.675
C 1.013 -0.275 1.046
C 0.098 0.948 1.015
C -0.548 1.098 -0.339
C -0.701 2.282 -0.892
C -0.861 3.466 -1.425
C -1.028 -0.131 -0.960
C -0.717 -1.332 -0.453
O -1.285 -2.444 -1.015
H 2.178 -2.840 1.198
H 1.839 -2.532 -0.814
H -0.303 -1.917 1.563
H 1.833 -0.106 0.337
H 1.457 -0.394 2.033
H 0.659 1.847 1.268
H -0.683 0.815 1.768
H -0.119 3.889 -2.089
H -1.745 4.058 -1.220
H -1.663 -0.071 -1.832
H -0.894 -3.227 -0.624

21
transition state, 39.6 kcal/mol above the reactant
B 1.421 -1.420 0.411
C 0.013 -1.998 0.491
C 1.262 0.022 1.392
C 0.126 0.942 1.015
C -0.391 0.840 -0.416
C -0.253 1.854 -1.251
C -0.109 2.866 -2.061
C -1.228 -0.286 -0.773
C -1.116 -1.540 -0.233
O -2.193 -2.370 -0.428
H 2.265 -2.096 0.938
H 1.682 -0.954 -0.671
H -0.206 -2.862 1.126
H 2.237 0.450 1.170
H 1.212 -0.261 2.440
H 0.410 1.982 1.176
H -0.733 0.734 1.656
H 0.737 2.935 -2.733
H -0.840 3.664 -2.082
H -2.094 -0.093 -1.394
H -1.938 -3.269 -0.212

21
product, -8.3 kcal/mol relative to the reactant
B 1.300 -1.530 0.873
C 0.052 -2.201 0.205
C 1.430 -0.022 1.216
C 0.156 0.818 1.149
C -0.389 0.980 -0.249
C -0.410 2.183 -0.787
C -0.442 3.385 -1.300
C -0.963 -0.144 -0.988
C -0.822 -1.459 -0.764
O -1.573 -2.281 -1.577
H 2.193 -2.263 1.185
H 0.374 -3.128 -0.280
H -0.556 -2.546 1.060
H 2.181 0.386 0.523
H 1.900 0.075 2.200
H 0.338 1.811 1.559
H -0.619 0.354 1.767
H 0.383 3.766 -1.888
H -1.296 4.035 -1.155
H -1.612 0.116 -1.815
H -1.360 -3.193 -1.374

Bond lengths, start to saddle to product (Å; atoms in order): B1-H12 1.19, 1.21, 2.18; C2-C3 1.56, 2.54, 2.77; B1-C3 2.31, 1.75, 1.55; C2-H12 2.39, 2.29, 1.10